Easiest reactions found, calculated (electronic energies, gas phase; relative to the pair in contact; products in contact; machine-learned potential, ±0.04 eV)

{"reactant": "BrCc1ccco1.C=[N+]([O-])[O-]", "reactions_ev": [{"product": "O=[N+]([O-])CCc1ccco1.[Br-]", "barrier": 0.46, "reaction_energy": -1.89, "type": "substitution at carbon"}, {"product": "C=[N+]([O-])OCc1ccco1.[Br-]", "barrier": 0.6, "reaction_energy": -0.57, "type": "substitution at carbon"}, {"product": "C=C1OC=CC1C[N+](=O)[O-].[Br-]", "barrier": 0.81, "reaction_energy": -0.64}]}